Computed reactions and their energies (gas phase, no zero-point energy; reactants and products apart; from a machine-learned potential)

C=C(C=[NH:3])CO.C=C/N=[C:1](/F)[Br:2] → C=C/N=[C:1](F)\[N:3]=C\C(=C)CO.[BrH:2] (exchange): broken C1-Br2, N3-H4; formed C1-N3, Br2-H4; ΔE -0.32 ± 0.04 eV

F/C(Br)=N/[CH:2]=[CH2:1].OCC(C=[NH:4])=[CH2:3] → OCC1=C[NH:4][CH2:1][CH:2](/N=C(/F)Br)[CH2:3]1 ([4+2] cycloaddition): formed C1-N4, C2-C3; ΔE -1.47 ± 0.04 eV

F/C(Br)=N/C=[CH2:1].N=CC(CO)=[CH2:2] → [NH-]/C=C(/CO)[CH2:2][CH2:1]C=[N+]=C(F)Br (addition): formed C1-C2; ΔE +1.15 ± 0.09 eV